Lowest calculated barriers found (gas phase, no zero-point energy; reactants and products apart; closed-shell steps only; machine-learned potential)

C=C(CCCO)N(C)OC

| product | barrier (kcal/mol) | reaction energy (kcal/mol) | kind |
|---|---|---|---|
| C/N=C(\C)CCCO.C=O | 34.3 ± 0.8 | -26.9 ± 0.7 | loss of formaldehyde |
| C=NC(=C)CCCO.CO | 55.9 ± 0.7 | -16.4 ± 0.7 | loss of methanol |
| C=CCC(=C)N(C)OC.O | 72.6 ± 0.7 | +12.1 ± 0.7 | loss of water |
| CON(C)C1(O)CCCC1 | 91.0 ± 2.2 | -23.2 ± 0.7 |  |
| C=C(CC)N(C)OC.C=O | 92.0 ± 0.7 | +18.2 ± 0.7 | loss of formaldehyde |

C1NN[C@@H]2SC[C@H]12

| product | barrier (kcal/mol) | reaction energy (kcal/mol) | kind |
|---|---|---|---|
| SCC1C=NNC1 | 37.2 ± 0.5 | -7.0 ± 0.5 |  |
| S=CC1CNNC1 | 58.9 ± 0.5 | +9.3 ± 0.5 |  |
| C=CCNNC=S | 64.0 ± 2.1 | +5.5 ± 0.5 |  |
| C1=NNCCCS1 | 96.9 ± 0.5 | -4.4 ± 0.5 |  |
| CC1CNNC1=S | 110.5 ± 2.1 | -15.7 ± 0.5 |  |

C=NC1(O)C[NH+]1[BH-](CC)CN

| product | barrier (kcal/mol) | reaction energy (kcal/mol) | kind |
|---|---|---|---|
| C=NC(C)(O)NB(CC)CN | 58.9 ± 0.8 | -46.2 ± 0.8 |  |

CCP(C)C=N.S=C1CC12CO2

| product | barrier (kcal/mol) | reaction energy (kcal/mol) | kind |
|---|---|---|---|
| CCP(C)/C=[NH+]\[C@@]1([S-])C[C@]12CO2 | 1.7 ± 0.8 | -12.8 ± 0.8 | addition |

C=CSPCCC

| product | barrier (kcal/mol) | reaction energy (kcal/mol) | kind |
|---|---|---|---|
| CC=S.CCC=P | 45.4 ± 0.5 | +33.5 ± 0.5 |  |
| C=C.CCCP=S | 50.2 ± 2.1 | +13.8 ± 0.5 | loss of ethylene |
| C=CS.CCC=P | 70.0 ± 0.5 | +36.2 ± 0.5 |  |

CC(O)CNN.CC1=CC=C=C1

| product | barrier (kcal/mol) | reaction energy (kcal/mol) | kind |
|---|---|---|---|
| CC(O)C[NH+](N)C1(C)C=[C-]C=C1 | 15.6 ± 2.2 | -8.9 ± 2.2 | addition |